Easiest reactions found, calculated (gas phase, no zero-point energy; reactants and products apart; closed-shell steps only)

From CC/C(=C(/N)C(C)=O)C1CN1
  CC/C(=C/CN)C(=N)C(C)=O   barrier 30.9 ± 0.8 kcal/mol   reaction energy -10.5 ± 0.8 kcal/mol

---

From C=CC(NF)C(=C)C
  C=CC(=N)C(=C)C.F   barrier 47.5 ± 0.6 kcal/mol   reaction energy -42.2 ± 0.6 kcal/mol  (loss of hydrogen fluoride)
  C=C(C)C=N.C=CF   barrier 60.6 ± 2.1 kcal/mol   reaction energy -28.6 ± 0.6 kcal/mol
  C=C1CCCC1NF   barrier 67.6 ± 2.1 kcal/mol   reaction energy -17.9 ± 0.6 kcal/mol
  C#CC.C/C=C/NF   barrier 71.8 ± 0.6 kcal/mol   reaction energy 34.2 ± 0.6 kcal/mol

---

From C#CCCCS.C1=NC12CS2
  SCCC=C=C[C@H]1N[C@@]12CS2   barrier 19.5 ± 0.8 kcal/mol   reaction energy -34.8 ± 0.8 kcal/mol  (addition)
  SCCC=C=CN1CC12CS2   barrier 30.3 ± 0.8 kcal/mol   reaction energy -27.8 ± 0.8 kcal/mol  (addition)
  C#CCCCS[C@H]1N[C@@]12CS2   barrier 36.4 ± 0.8 kcal/mol   reaction energy -31.1 ± 0.8 kcal/mol  (addition)

---

From CCC1(N)NO1.CP(C)C(=O)F
  CCC1(N)ON1C(=O)P(C)C.F   barrier 26.4 ± 0.8 kcal/mol   reaction energy -0.9 ± 0.8 kcal/mol

---

From C1=CB2CC2C1.CCOC(=N)N
  CCOC(=N)N[C@H]1CC[C@H]2CB21   barrier 67.5 ± 0.8 kcal/mol   reaction energy -15.8 ± 0.8 kcal/mol  (addition)

---

From N#C[C@H]1OCC[C@@H](O)S1
  N#CC(S)OCCC=O   barrier 51.5 ± 0.6 kcal/mol   reaction energy 12.6 ± 0.6 kcal/mol
  N#CC(S)OC/C=C/O   barrier 62.7 ± 0.6 kcal/mol   reaction energy 21.4 ± 0.6 kcal/mol
  N=C=CSC(O)CC=O   barrier 71.3 ± 0.6 kcal/mol   reaction energy 22.4 ± 0.6 kcal/mol
  N#CC(O)OCCC=S   barrier 74.4 ± 0.6 kcal/mol   reaction energy 15.7 ± 0.6 kcal/mol
  N#CC1OCC=CS1.O   barrier 77.6 ± 0.6 kcal/mol   reaction energy 14.2 ± 0.6 kcal/mol  (loss of water)
  C=C[C@@H](O)S[C@H](O)C#N   barrier 78.4 ± 0.6 kcal/mol   reaction energy 11.6 ± 0.6 kcal/mol
  CCOC(C#N)SC=O   barrier 93.7 ± 0.6 kcal/mol   reaction energy 6.3 ± 0.6 kcal/mol
  N=C1[C@H]2OC[C@@H]1[C@@H](O)S2   barrier 94.9 ± 0.7 kcal/mol   reaction energy 4.9 ± 0.7 kcal/mol